Computed reactions and their energies (gas phase, electronic energies; machine-learned potential, ±0.8 kcal/mol)

From C=COC(/C=C/CN)C(F)F
→ NCC(/C=C/C(F)F)CC=O: reaction energy -18.8 kcal/mol  ([3,3] sigmatropic shift)